Computed reactions and their energies (electronic energies, gas phase; machine-learned potential, ±0.6 kcal/mol)

{"reactant": "CC1=C([C]N(C)O)C1", "reactions_kcal_mol": [{"product": "C=[N+](O)/[C-]=C1/CC1C", "reaction_energy": 10.3, "type": "[1,5] hydrogen shift"}]}